Calculated relative energies of isomers, kJ/mol (gas phase, electronic energies; best shapes found)

isomer,energy
C=C(C)C(/C=C/CS)=C/N,0
CC1=C(/C=C/CS)C(N)C1,34 ± 3
C=C1CC(N)/C1=C/CCS,55 ± 3

isomer,energy
CC#C[C@@H]1C(=O)NC(=O)[C@H]1C(F)F,0
C=C=C=CC(C(=O)NC=O)C(F)F,160 ± 4
C=C=C1[C@H]2[C@H](C(F)F)C(=O)N[C@@]12O,193 ± 4

isomer,energy
CC(=O)[C@H]1C(=O)NC(=O)[C@H]1CCO,0
O=CC[C@H]1C(=O)NC(=O)[C@H]1CCO,22 ± 4
CO/C=C1\C(=O)NC(=O)C1CCO,90 ± 4
NC(=O)[C@H]([C@@H]1CO1)[C@@H]1CCOC1=O,98 ± 4
O=C1NC(=O)[C@@H](CCO)[C@H]1[C@@H]1CO1,112 ± 4
O=C=NC(=O)[C@@H](CCCO)[C@@H]1CO1,201 ± 4
NC(=O)[C@@H](CCO)C(=C=O)[C@@H]1CO1,252 ± 4

isomer,energy
COC1=NC=CCC1,0
COC1=NCC=CC1,6 ± 2
COC1=CCC=CN1,43 ± 2
COC1C=CC=CN1,44 ± 2
C=C/C=C\C(=N)OC,64 ± 2
COC1=CC=CC1N,67 ± 2
CO[C@@]12CC=C[C@@H]1N2,122 ± 2

isomer,energy
C=C1COC(C)(F)C1,0
C=C(CF)CC(C)=O,28 ± 2
C=C1CC(CF)CO1,39 ± 2
CC1C/C(=C/F)CO1,54 ± 2
CC1C=C(CF)CO1,55 ± 2
C=C(O)CC(=C)CF,76 ± 2
CC1(O)CC(=CF)C1,100 ± 2

isomer,energy
COC[C@@H]1C(=O)NC(=O)[C@@H]1C#N,0
COC[C@@H]1C(=O)N=C(O)[C@@H]1C#N,70 ± 4
COC[C@@H]1C(O)=NC(=O)[C@@H]1C#N,72 ± 4
COCCC(C#N)C(=O)N=C=O,86 ± 4
COCC(C=C=N)C(=O)N=C=O,178 ± 4

isomer,energy
C=NC(=C)Cl,0
ClCC1=NC1,81 ± 2
ClC12CN1C2,122 ± 2
C=C1CN1Cl,193 ± 2

isomer,energy
N=CC[PH2]=N,0
NN/C=C/P,64 ± 2
PCC1NN1,94 ± 1
[NH-]/[NH+]=C/CP,132 ± 2

isomer,energy
C=C[C@@H]1C(=O)NC(=O)[C@@H]1P(C)C,0
C=CC1=C(O)NC(=O)C1P(C)C,64 ± 4
C=C[C@@H]1C(=O)N=C(O)[C@@H]1P(C)C,70 ± 4
C=CC(CP(C)C)C(=O)N=C=O,81 ± 4
C=CC(C(N)=O)C(=C=O)P(C)C,114 ± 4

isomer,energy
CCC1=CC(O)N(CC)O1,0
CC/C=C1/ON(CC)C1O,83 ± 3
CCC#CC(O)N(O)CC,124 ± 3
CC/C=C1/OC1N(O)CC,156 ± 3
CC=C=[C-]C(O)[NH+](O)CC,314 ± 3